Calculated reactions, lowest barriers found (gas phase, electronic energies; relative to separate molecules; products apart, ions in contact; closed-shell steps only)

# CC(=O)COB(O)O
  CC1(OB(O)O)CO1   energy change 14.9 ± 0.6 kcal/mol   barrier 39.5 ± 0.6 kcal/mol
  CC1(O)COB(O)O1   energy change -5.3 ± 0.6 kcal/mol   barrier 44.1 ± 0.6 kcal/mol
  C/C(O)=C\OB(O)O   energy change 8.3 ± 0.6 kcal/mol   barrier 68.7 ± 0.6 kcal/mol
  C=C(O)COB(O)O   energy change 11.0 ± 0.6 kcal/mol   barrier 70.1 ± 0.6 kcal/mol
  O.O=C1COB(O)C1   energy change 30.6 ± 0.6 kcal/mol   barrier 71.6 ± 0.6 kcal/mol
  C.O=C1COB(O)O1   energy change -2.6 ± 0.6 kcal/mol   barrier 74.9 ± 0.6 kcal/mol
  O=C(CO)CB(O)O   energy change 17.1 ± 0.6 kcal/mol   barrier 80.7 ± 0.6 kcal/mol


# O=C=C=C(O)O.Sn1nn[nH][nH][nH]1
  O=C=C(C(=O)O)N1NNNN(S)N1   energy change -25.1 ± 0.9 kcal/mol   barrier 6.9 ± 0.9 kcal/mol


# C=C=C(CS)NC(C)C
  C=CC1(NC(C)C)CS1   energy change -12.8 ± 0.6 kcal/mol   barrier 26.7 ± 0.6 kcal/mol
  C=C[C-](CS)[NH+]=C(C)C   energy change 10.1 ± 0.6 kcal/mol   barrier 36.0 ± 0.6 kcal/mol
  C=S.CC#CNC(C)C   energy change 31.2 ± 0.6 kcal/mol   barrier 43.7 ± 0.6 kcal/mol
  CC1=C(NC(C)C)CS1   energy change -15.6 ± 0.6 kcal/mol   barrier 58.2 ± 2.1 kcal/mol
  C#CC(=C)NC(C)C.S   energy change 20.1 ± 0.6 kcal/mol   barrier 63.5 ± 0.6 kcal/mol


# C=CNS.CN(C)CCO
  C/C=[NH+]\[S-].CN(C)CCO   energy change -3.4 ± 0.7 kcal/mol   barrier 21.1 ± 0.7 kcal/mol
  CN(C)CCOCCNS   energy change -6.3 ± 0.7 kcal/mol   barrier 65.2 ± 0.7 kcal/mol


# O=C1C(Br)=NN2CCC12
  O=C1[C@@H]2CC[C@@]1(Br)N=N2   energy change -9.8 ± 0.7 kcal/mol   barrier 51.3 ± 2.1 kcal/mol
  [O-]C1=C2CC[N+]2=NC1Br   energy change 19.9 ± 0.6 kcal/mol   barrier 60.5 ± 0.8 kcal/mol
  N=C(Br)C(=O)C1CC=N1   energy change -4.0 ± 0.6 kcal/mol   barrier 71.6 ± 0.6 kcal/mol
  OC1=C(Br)[N-][N+]2=CCC12   energy change 44.4 ± 0.6 kcal/mol   barrier 86.5 ± 2.1 kcal/mol


# C/N=N/C(=C=O)C1CN1C
  CN1N=C(C2CN2C)C1=O   energy change -4.3 ± 0.7 kcal/mol   barrier 16.7 ± 0.7 kcal/mol
  C/N=C/CN(C)N=C=C=O   energy change 1.3 ± 0.7 kcal/mol   barrier 49.3 ± 0.7 kcal/mol
  C/N=C/CC(=C=O)/N=N/C   energy change -17.2 ± 0.7 kcal/mol   barrier 55.6 ± 2.1 kcal/mol
  CN=[N+]=C=C([O-])C1CN1C   energy change 15.1 ± 0.7 kcal/mol   barrier 57.1 ± 0.7 kcal/mol


# O/C=C/C1NO1.O=CC=C=CCl
  O=C[C@@H]([C@@H](O)C=C=CCl)[C@H]1NO1   energy change -18.5 ± 0.8 kcal/mol   barrier 20.3 ± 0.8 kcal/mol
  O=C/C=C\[C@@H](Cl)[C@H](C=O)[C@@H]1NO1   energy change -42.5 ± 0.8 kcal/mol   barrier 26.8 ± 0.8 kcal/mol
  O=C[C@@H]([C@H](C=O)/C=C/Cl)[C@@H]1NO1   energy change -39.9 ± 0.8 kcal/mol   barrier 29.2 ± 0.9 kcal/mol


# C=CC(N)(C=N)C(C)(C)OC
  C=C[C@@]1(C(C)(C)OC)N[C@H]1N   energy change 10.0 ± 0.8 kcal/mol   barrier 57.9 ± 0.8 kcal/mol
  C=[C-]C([NH3+])(C=N)C(C)(C)OC   energy change 58.6 ± 0.8 kcal/mol   barrier 63.6 ± 0.8 kcal/mol
  C=CC(N)(C=N)C(=C)C.CO   energy change 19.9 ± 0.8 kcal/mol   barrier 69.6 ± 0.8 kcal/mol
  C#N.C=CC(N)C(C)(C)OC   energy change 11.5 ± 0.8 kcal/mol   barrier 101.3 ± 2.1 kcal/mol
  C=CC(=N)C=N.COC(C)C   energy change 16.8 ± 0.8 kcal/mol   barrier 102.5 ± 0.8 kcal/mol


# N=C(CF)N=O.O=C1SSC1=S
  O=C1NC(CF)=[N+]([O-])SSC1=S   energy change -26.0 ± 2.2 kcal/mol   barrier 18.7 ± 2.2 kcal/mol


# C=NCC(=N)/C=N\O
  N=C1CNCC1N=O   energy change 4.2 ± 0.6 kcal/mol   barrier 33.0 ± 0.6 kcal/mol
  C=NC/C(N)=C/N=O   energy change 7.0 ± 0.6 kcal/mol   barrier 41.8 ± 0.6 kcal/mol
  C=NCC(=N)C#[NH+].[OH-]   energy change 47.4 ± 0.6 kcal/mol   barrier 82.2 ± 0.6 kcal/mol


# Br[C@@H]1C[C@H]2CCC[C@@H]1C2
  Br.C1=C[C@H]2CCC[C@@H]1C2   energy change 29.5 ± 0.7 kcal/mol   barrier 55.1 ± 0.7 kcal/mol
  Br.C1=C2CCCC(C1)C2   energy change 53.9 ± 0.7 kcal/mol   barrier 65.7 ± 2.1 kcal/mol


# CNC(N)(N)O
  CNC(=N)N.O   energy change 2.6 ± 0.4 kcal/mol   barrier 33.4 ± 0.4 kcal/mol
  CN=C(N)N.O   energy change 2.9 ± 0.4 kcal/mol   barrier 35.3 ± 0.4 kcal/mol
  CNC(=N)O.N   energy change 1.9 ± 0.4 kcal/mol   barrier 53.1 ± 0.4 kcal/mol
  CN.N=C(N)O   energy change 6.6 ± 0.4 kcal/mol   barrier 54.1 ± 0.4 kcal/mol
  C/N=C(\N)O.N   energy change 2.5 ± 0.4 kcal/mol   barrier 55.2 ± 0.4 kcal/mol